Loss of water, calculated barrier and reaction energy (gas phase, electronic energies; products apart; closed-shell steps only)

barrier, reaction energy in eV
C=CC[C@@H](O)[C@H](O)C(C)C>>C=CC/C(O)=C\C(C)C.O  3.33 ± 0.02  0.54 ± 0.02
C[C@@H](O)[C@@H](O)P(C)C>>CC(C=O)P(C)C.O  2.57 ± 0.03  0.09 ± 0.02
CC(=O)N[C@@H](O)[C@H](C)O>>CC(=O)/N=C/C(C)O.O  2.39 ± 0.03  1.10 ± 0.03
CCCC(O)CO>>CC/C=C/CO.O  3.31 ± 0.01  0.65 ± 0.01
NCC(O)CO>>N/C=C/CO.O  3.18 ± 0.02  0.52 ± 0.02
C[C@@]1(C(=O)O)C[C@H]1O>>CC1(C(=O)O)C=C1.O  3.60 ± 0.01  1.82 ± 0.01
CC(C)[C@@H](O)[C@H](O)CCC#N>>CC(C)/C(O)=C\CCC#N.O  3.40 ± 0.03  0.45 ± 0.03
CC(=O)C[C@@H](O)[C@@H](O)CC(=O)O>>CC(=O)C/C(O)=C/CC(=O)O.O  3.45 ± 0.02  0.52 ± 0.02
OCC(O)CO>>O.O=CCCO  3.24 ± 0.01  0.11 ± 0.01
NC[C@@H](O)[C@H](O)C[C@H]1CO1>>NC/C=C(/O)CC1CO1.O  3.35 ± 0.03  0.57 ± 0.03
C#CC[C@@H](O)[C@H](O)C#C>>C#C/C=C/C(O)C#C.O  3.05 ± 0.02  0.66 ± 0.02
C=CCC[C@@H](O)[C@H](O)CC(C)=O>>C=CCC/C(O)=C\CC(C)=O.O  3.53 ± 0.02  0.65 ± 0.02
CP(C)CC(O)CO>>CP(C)/C=C/CO.O  2.89 ± 0.02  0.64 ± 0.02
C=CC[C@@H](O)[C@@H](O)N(C)C>>C=C/C=C/C(O)N(C)C.O  3.14 ± 0.03  0.47 ± 0.03
C=C[C@@H](O)[C@@H](C)O>>C=CC(O)C=C.O  3.16 ± 0.01  0.78 ± 0.01